Lowest calculated barriers found (gas phase, no zero-point energy; products apart, ions in contact; ±2 kJ/mol)

From CC(C(=O)[O-])C(C)(C)C
→ C/C(=C(/[O-])O)C(C)(C)C: barrier 229 kJ/mol, ΔE 108 kJ/mol
→ C/C=C(\[O-])O.C=C(C)C: barrier 251 kJ/mol, ΔE 186 kJ/mol
→ CO/C([O-])=C\C(C)(C)C: barrier 429 kJ/mol, ΔE 163 kJ/mol

---

From C/C(O)=C/C(C)(N)F
→ CC(=O)/C=C(\C)N.F: barrier 61 kJ/mol, ΔE 32 kJ/mol
→ CC(=O)/C=C(\C)F.N: barrier 140 kJ/mol, ΔE 68 kJ/mol
→ CC(=N)/C=C(/C)O.F: barrier 187 kJ/mol, ΔE 26 kJ/mol
→ C.CC(=O)/C=C(\N)F: barrier 288 kJ/mol, ΔE 34 kJ/mol
→ C=C(O)/C=C(\C)F.N: barrier 349 kJ/mol, ΔE 119 kJ/mol